Computed reactant, transition state and product (gas phase, electronic energies; ±0.03 eV)

CSC[C@@H]1NC(=O)N(C)[C@H]1C → CSC[C@@H]1N=C(O)N(C)[C@H]1C ([1,3] hydrogen shift)

Reactant (Å):
C 3.50 -0.95 -1.73
S 2.16 0.25 -1.70
C 1.64 0.04 0.02
C 0.43 0.92 0.30
N 0.06 0.89 1.71
C -0.90 -0.09 1.94
O -1.24 -0.52 3.02
N -1.37 -0.47 0.71
C -2.58 -1.24 0.58
C -0.86 0.38 -0.35
C -1.82 1.50 -0.75
H 3.14 -1.95 -1.49
H 3.91 -0.95 -2.73
H 4.29 -0.67 -1.03
H 2.47 0.33 0.68
H 1.39 -1.00 0.21
H 0.63 1.94 -0.02
H 0.76 1.00 2.42
H -3.46 -0.62 0.39
H -2.48 -1.96 -0.23
H -2.73 -1.77 1.52
H -0.61 -0.22 -1.23
H -2.75 1.09 -1.12
H -1.37 2.10 -1.54
H -2.03 2.14 0.11

Transition state (Å), 2.40 eV above it:
C 3.50 -0.90 -1.82
S 2.16 0.29 -1.76
C 1.70 0.10 -0.02
C 0.47 0.93 0.30
N 0.14 0.85 1.72
C -0.84 -0.03 1.86
O -1.00 -0.33 3.09
N -1.39 -0.46 0.72
C -2.61 -1.23 0.63
C -0.83 0.36 -0.37
C -1.78 1.47 -0.80
H 3.14 -1.90 -1.58
H 3.89 -0.90 -2.83
H 4.30 -0.63 -1.13
H 2.52 0.42 0.61
H 1.49 -0.96 0.18
H 0.63 1.96 -0.02
H 0.07 0.49 3.01
H -3.48 -0.60 0.44
H -2.52 -1.97 -0.17
H -2.75 -1.75 1.57
H -0.58 -0.27 -1.22
H -2.72 1.06 -1.17
H -1.33 2.05 -1.59
H -2.00 2.13 0.04

Product (Å), at 0.73 eV:
C 3.55 -0.82 -1.95
S 2.17 0.34 -1.85
C 1.76 0.13 -0.11
C 0.49 0.90 0.23
N 0.28 0.87 1.68
C -0.69 0.06 1.86
O -1.18 -0.30 3.05
N -1.26 -0.52 0.76
C -2.59 -1.09 0.78
C -0.78 0.26 -0.39
C -1.78 1.30 -0.85
H 3.22 -1.83 -1.70
H 3.92 -0.80 -2.97
H 4.35 -0.52 -1.28
H 2.57 0.50 0.51
H 1.61 -0.93 0.11
H 0.60 1.93 -0.11
H -0.63 0.15 3.70
H -3.38 -0.33 0.78
H -2.72 -1.73 -0.09
H -2.70 -1.70 1.68
H -0.53 -0.41 -1.21
H -2.70 0.85 -1.23
H -1.34 1.89 -1.66
H -2.04 1.98 -0.04

Changing bonds at start, saddle and product (Å; atoms numbered as listed): N5–H18 1.01, 1.34, 2.32; O7–H18 2.58, 1.35, 0.96